Easiest reactions found, calculated (electronic energies, gas phase; reactants and products apart; closed-shell steps only; ±2 kJ/mol)

CNC.COCS
* COCN(C)C.S, Ea = 220 kJ/mol   ΔE -13 kJ/mol

* * *

CNC.OCCS
* CCO.CNCS, Ea = 343 kJ/mol   ΔE -8 kJ/mol

* * *

CBC.SCOc1ccccc1
* CB(C)[C@@H]1C=C[C@@H](OCS)C=C1, Ea = 164 kJ/mol   ΔE 15 kJ/mol  (addition)

* * *

CBC.O=C(O)CS
* CB(C)OC(O)CS, Ea = 15 kJ/mol   ΔE -166 kJ/mol  (addition)
* CBOC(C)(O)CS, Ea = 88 kJ/mol   ΔE -134 kJ/mol
* C.CBOC(=O)CS, Ea = 108 kJ/mol   ΔE -118 kJ/mol
* C.C[BH-]1[SH+]C1C(=O)O, Ea = 140 kJ/mol   ΔE -46 kJ/mol
* CBCC(O)(O)CS, Ea = 290 kJ/mol   ΔE -6 kJ/mol  (addition)
* C[BH-](C)[OH2+].O=C=CS, Ea = 307 kJ/mol   ΔE 120 kJ/mol